Isomers, calculated energies in kJ/mol (gas phase, electronic energies; best shapes found; ±2 kJ/mol)

isomer,energy
CC1SC(=O)C=C1F,0
CC1SC=C1C(=O)F,47
C[C@@H]1S[C@H]2C(=O)[C@@]12F,248